[R]C1CS1 with methoxide (hydrogen transfer between molecules): calculated barriers against R (gas phase, no zero-point energy; relative to the pair in contact; products in contact; lowest routes found; machine-learned potential)

R = aminomethyl: C[O-].NCC1CS1 → CO.NCC1[CH-]S1

| R | barrier (eV) | reaction energy (eV) |
|---|---|---|
| isopropyl | 0.40 ± 0.02 | +0.36 ± 0.02 |
| 4-cyanophenyl | 0.24 ± 0.04 | +0.15 ± 0.04 |
| vinyl | 0.19 ± 0.02 | +0.15 ± 0.02 |
| cyanomethyl | 0.13 ± 0.02 | +0.02 ± 0.02 |
| cyclobutyl | 0.27 ± 0.03 | +0.24 ± 0.03 |
| ethynyl | 0.19 ± 0.02 | +0.13 ± 0.02 |
| cyclopropyl | 0.22 ± 0.02 | +0.18 ± 0.02 |
| bromo | 0.04 ± 0.02 | -0.10 ± 0.02 |
| dimethylamino | 0.32 ± 0.02 | +0.27 ± 0.02 |
| aminomethyl | 0.72 ± 0.02 | +0.65 ± 0.02 |
| H | 0.13 ± 0.02 | +0.11 ± 0.02 |
| isopropenyl | 0.25 ± 0.02 | +0.23 ± 0.02 |
| 4-chlorophenyl | 0.36 ± 0.04 | +0.23 ± 0.04 |
| oxiranyl | 0.26 ± 0.02 | +0.20 ± 0.02 |